Lowest calculated barriers found (gas phase, no zero-point energy; products apart; closed-shell steps only; from a machine-learned potential)

reaction, reaction energy, barrier (kcal/mol)
CC1(/C=C/N)CC1>>C=CC(C)/C=C/N,-3.9 ± 0.5,58.5 ± 0.5
CC1(/C=C/N)CC1>>C=C(/C=C/N)CC,-10.3 ± 0.5,65.2 ± 2.1
CC1(/C=C/N)CC1>>CC1(CC=N)CC1,-1.9 ± 0.5,65.9 ± 0.5
CC1(/C=C/N)CC1>>NCC1CC12CC2,19.3 ± 0.5,88.4 ± 2.1
CC1(/C=C/N)CC1>>CC/C(C)=C/C=N,-12.2 ± 0.5,89.0 ± 0.5
C=NC(C)(F)CC(=C)C>>C=C(C)CC/N=C(/C)F,-5.5 ± 0.6,28.1 ± 0.6
C=NC(C)(F)CC(=C)C>>C=C(C)C.C=NC(=C)F,27.1 ± 0.6,64.0 ± 0.6
C=NC(C)(F)CC(=C)C>>CC1(C)C=NC(C)(F)C1,-21.5 ± 0.6,88.3 ± 0.6
C=C=C(C#CCl)OCCC>>C=CC.C=CC(=O)C#CCl,-8.7 ± 0.7,46.3 ± 0.7
C=C=C(C#CCl)OCCC>>CC#CC#CCl.CCC=O,-2.5 ± 0.7,48.2 ± 0.7
C=C=C(C#CCl)OCCC>>C=C=C=C=CCl.CCC=O,2.5 ± 0.7,50.6 ± 0.7
C=C=C(C#CCl)OCCC>>C#CC(=C=CCl)OCCC,-5.7 ± 0.7,53.4 ± 0.7
C#C[B-]12CC3[S+]1C32F>>C#CB1CC=C(F)S1,-44.6 ± 0.6,23.7 ± 0.6
C#C[B-]12CC3[S+]1C32F>>C#CB1SC1(F)C=C,-17.9 ± 0.6,28.3 ± 0.6